Calculated reactions, lowest barriers found (gas phase, electronic energies; products apart; closed-shell steps only)

{"reactant": "NC12CC=C1N=C=NC2", "reactions_kcal_mol": [{"product": "C=CC1=C(N)CN=C=N1", "barrier": 35.1, "reaction_energy": -15.2, "error": 0.6, "type": "ring opening"}]}
{"reactant": "COC(C)/C(S)=C(\\C)N", "reactions_kcal_mol": [{"product": "CO[C@H](C)[C@H]([S-])C(C)=[NH2+]", "barrier": 38.3, "reaction_energy": 14.5, "error": 0.6, "type": "[1,2] hydrogen shift"}, {"product": "C/C=C(\\S)C(C)N.C=O", "barrier": 49.7, "reaction_energy": 16.7, "error": 0.6, "type": "loss of formaldehyde"}, {"product": "C=C(N)/C(S)=C/C.CO", "barrier": 53.9, "reaction_energy": 19.3, "error": 0.6, "type": "loss of methanol"}, {"product": "C/C=C(/S)C(C)N.C=O", "barrier": 56.5, "reaction_energy": 20.1, "error": 0.7, "type": "loss of formaldehyde"}, {"product": "COC(C)C(=S)C(C)=N.[H][H]", "barrier": 66.1, "reaction_energy": 34.1, "error": 0.6, "type": "loss of hydrogen"}, {"product": "C/C(N)=C/S.C=COC", "barrier": 103.0, "reaction_energy": 23.4, "error": 0.6}, {"product": "C.COC(C)C(S)=C=N", "barrier": 106.5, "reaction_energy": 31.3, "error": 2.1, "type": "loss of methane"}]}
{"reactant": "C=C(C)N(N)[SiH3]", "reactions_kcal_mol": [{"product": "C=C(C)N([NH3+])[SiH2-]", "barrier": 55.3, "reaction_energy": 49.1, "error": 0.4, "type": "[1,3] hydrogen shift"}, {"product": "C=C(C)N[SiH2]N", "barrier": 60.4, "reaction_energy": -54.2, "error": 0.5}, {"product": "C=C(C)N1N[SiH2]1.[H][H]", "barrier": 72.5, "reaction_energy": 37.2, "error": 0.5, "type": "loss of hydrogen"}]}
{"reactant": "CCC(Cl)(CC1=C2[CH-][NH+]21)ON", "reactions_kcal_mol": [{"product": "CCC(Cl)(CC#CC=N)ON", "barrier": 10.2, "reaction_energy": -92.4, "error": 0.8}, {"product": "C#CC(=N)CC(Cl)(CC)ON", "barrier": 11.0, "reaction_energy": -91.5, "error": 0.8}]}
{"reactant": "CC1=C[C@](C)(C=N)[C@@H](N)C1", "reactions_kcal_mol": [{"product": "CC1=C[C@H](N)[C@@]2(C)[C@@H](N)[C@@H]12", "barrier": 40.1, "reaction_energy": 11.2, "error": 0.7}, {"product": "C=C1C[C@H](N)[C@@]2(C)[C@@H](N)[C@@H]12", "barrier": 53.3, "reaction_energy": 13.9, "error": 0.7}, {"product": "C/C(=C/C(C)C=N)CC=N", "barrier": 92.2, "reaction_energy": 15.5, "error": 0.7}]}
{"reactant": "ClS[BH2-]C1=[O+]CC1", "reactions_kcal_mol": [{"product": "Cl[SH+]/[BH-]=C1\\CCO1", "barrier": 37.7, "reaction_energy": 13.1, "error": 0.5, "type": "[1,2] hydrogen shift"}, {"product": "Cl[BH-]1[SH+]C12CCO2", "barrier": 39.0, "reaction_energy": -33.0, "error": 0.5}, {"product": "Cl[SH+][BH2-]C1=CCO1", "barrier": 39.3, "reaction_energy": 20.4, "error": 0.5, "type": "[1,4] hydrogen shift"}, {"product": "C=C.[O+]#C[BH2-]SCl", "barrier": 41.0, "reaction_energy": -14.7, "error": 0.5, "type": "retro-[2+2] cycloaddition"}, {"product": "Cl[BH2-]C1=[S+]CCO1", "barrier": 48.1, "reaction_energy": -36.3, "error": 0.5}, {"product": "Cl[SH+]C1=[BH-]OCC1", "barrier": 63.5, "reaction_energy": -34.6, "error": 0.5}, {"product": "Cl[S+]1[BH2-]C2CC1O2", "barrier": 69.4, "reaction_energy": 3.4, "error": 0.5}]}